Computed reactions, easiest found (electronic energies, gas phase; relative to the pair in contact; closed-shell steps only; machine-learned potential, ±0.7 kcal/mol)

Reactant: N.SCc1cc[nH+]cc1
Product: NC1C[NH+]=CC=C1CS
Barrier: 62.6 kcal/mol
Reaction energy: 19.7 kcal/mol